Computed reactions and barriers (electronic energies, gas phase; reactants and products apart; ±0.8 kcal/mol)

reactant: C#CC(F)=[NH:1].C1=CC(=[CH2:2])N=C1
product: C#C/C(F)=[NH+:1]\[CH2:2]c1ccc[n-]1
bonds: formed N1–C2
reaction energy: 20.3 kcal/mol
barrier: 22.9 kcal/mol

reactant: C=C1[CH:3]=CC=[N:4]1.N=C(F)[C:2]#[CH:1]
product: C=C1[CH:3]2C=C[N:4]1[CH:1]=[C:2]2C(=N)F
bonds: formed C1–N4, C2–C3
reaction energy: -13.6 kcal/mol
barrier: 28.5 kcal/mol

reactant: C1=C[CH:4]=NC1=[CH2:3].N=C(F)[C:2]#[CH:1]
product: N=C(F)[C:2]1=[CH:1][CH:4]2C=CC(=N2)[CH2:3]1
bonds: formed C1–C4, C2–C3
reaction energy: -5.6 kcal/mol
barrier: 32.3 kcal/mol

reactant: C#C[C:1](F)=[NH:2].C1=NC(=[CH2:3])C=[CH:4]1
product: C#C[C@:1]1(F)[NH:2][CH2:3]C2=C[C@@H:4]1C=N2
bonds: formed C1–C4, N2–C3
reaction energy: 26.4 kcal/mol
barrier: 47.2 kcal/mol

reactant: CCNS[C:1](=O)[O:2][CH2:3][Cl:4]
product: CCNS[C:1](=O)[Cl:4].[O:2]=[CH2:3]
bonds: broken C1–O2, C3–Cl4; formed C1–Cl4
reaction energy: 21.2 kcal/mol
barrier: 52.5 kcal/mol

reactant: CC[NH:1]SC(=O)O[CH2:2][Cl:3]
product: CC[N:1]1SC(=O)O[CH2:2]1.[ClH:3]
bonds: broken N1–H4, C2–Cl3; formed N1–C2, Cl3–H4
reaction energy: 9.3 kcal/mol
barrier: 58.1 kcal/mol

reactant: C[CH2:1][NH:2][S:3]C(OCCl)=[O:4]
product: C[CH:1]=[NH:2].ClCOC(=[S:3])[OH:4]
bonds: broken C1–H5, N2–S3; formed O4–H5
reaction energy: 17.6 kcal/mol
barrier: 60.3 kcal/mol